Calculated reaction path (gas phase, electronic energies; ±0.7 kcal/mol)

C/C=C(\C=N)CC=O → C/C=C1\C=NC(O)C1

17
reactant, positions in Å
C -1.1 -1.4 1.7
C 0.1 -0.9 1.0
C 0.2 0.1 0.2
C -1.0 1.0 -0.2
N -0.8 1.9 -1.0
C 1.5 0.5 -0.5
C 1.5 0.3 -2.0
O 0.9 -0.7 -2.5
H -1.4 -2.4 1.4
H -2.0 -0.8 1.5
H -1.0 -1.5 2.8
H 1.0 -1.5 1.2
H -1.9 0.7 0.2
H -1.7 2.4 -1.2
H 1.7 1.5 -0.3
H 2.3 -0.1 -0.1
H 2.0 1.0 -2.6

17
transition state, 40 kcal/mol above the reactant
C -1.0 -0.6 2.4
C 0.1 -0.7 1.4
C 0.2 -0.2 0.2
C -0.9 0.6 -0.4
N -0.5 1.2 -1.5
C 1.3 -0.2 -0.8
C 0.9 0.8 -1.9
O 0.5 0.2 -3.1
H -1.3 -1.6 2.8
H -1.9 -0.2 1.9
H -0.7 -0.0 3.3
H 1.0 -1.3 1.8
H -1.9 0.5 -0.2
H -0.7 1.0 -2.6
H 2.3 0.2 -0.3
H 1.5 -1.2 -1.2
H 1.6 1.6 -2.0

17
product, -9 kcal/mol relative to the reactant
C -0.9 -0.7 2.5
C 0.1 -0.7 1.5
C 0.1 -0.1 0.3
C -0.9 0.7 -0.3
N -0.7 1.2 -1.4
C 1.2 -0.2 -0.8
C 0.7 0.8 -1.9
O 0.5 0.0 -3.1
H -1.3 -1.7 2.7
H -1.8 -0.0 2.2
H -0.5 -0.3 3.4
H 1.0 -1.3 1.7
H -1.9 0.9 0.2
H -0.0 0.6 -3.7
H 2.2 0.2 -0.4
H 1.3 -1.2 -1.2
H 1.3 1.6 -2.0

Changing bonds at start, saddle and product (Å; atoms numbered as listed): N5–H14 1.02, 1.16, 2.40; N5–C7 2.93, 1.50, 1.47; O8–H14 4.19, 1.49, 0.96


CC(=O)[O-].FC(F)CN=C=S → CC(=O)O/C([S-])=N\CC(F)F (addition)

17
reactant, positions in Å
C 1.0 0.5 1.4
N 2.1 0.2 0.6
C 3.0 -0.2 -0.0
S 4.3 -0.6 -0.8
C 0.4 -0.7 2.0
F -0.6 -0.4 2.9
F 1.4 -1.4 2.7
H 1.3 1.2 2.2
H 0.2 1.0 0.8
H -0.0 -1.4 1.3
C -2.2 0.2 -2.4
C -1.4 0.3 -1.0
O -1.2 1.4 -0.5
O -1.0 -0.8 -0.6
H -2.6 1.2 -2.6
H -1.5 -0.0 -3.2
H -2.9 -0.5 -2.3

17
transition state, 10 kcal/mol above the reactant
C 0.6 0.5 1.7
N 1.8 0.2 1.1
C 1.9 -0.2 -0.1
S 3.0 -0.6 -1.3
C -0.2 -0.8 2.1
F -1.4 -0.5 2.6
F 0.5 -1.5 3.1
H 0.7 1.0 2.7
H -0.1 1.1 1.1
H -0.3 -1.5 1.3
C -1.4 0.2 -2.4
C -0.3 0.5 -1.4
O -0.1 1.7 -1.1
O 0.2 -0.5 -0.8
H -2.0 1.0 -2.7
H -0.8 -0.1 -3.3
H -2.0 -0.7 -2.1

17
product, 6 kcal/mol relative to the reactant
C 0.4 0.4 1.7
N 1.7 0.1 1.1
C 1.7 -0.2 -0.2
S 3.0 -0.5 -1.2
C -0.2 -0.9 2.1
F -1.5 -0.7 2.6
F 0.4 -1.6 3.1
H 0.6 0.9 2.6
H -0.3 1.0 1.1
H -0.3 -1.6 1.2
C -1.3 0.3 -2.3
C -0.2 0.7 -1.4
O 0.2 1.9 -1.3
O 0.4 -0.3 -0.8
H -1.9 1.2 -2.5
H -0.9 -0.1 -3.2
H -1.9 -0.5 -1.9

Changing bonds at start, saddle and product (Å; atoms numbered as listed): C3–O14 4.09, 1.88, 1.49